Isomers, calculated energies in kcal/mol (gas phase, electronic energies; best shapes found; ±0.6 kcal/mol)

CCC(Cl)NC#N < CC(C=N)C(=N)Cl < C[C@@H]1C(=N)N[C@@H]1Cl < C[C@@H]1C(N)=N[C@@H]1Cl < CC1=C(N)NC1Cl
0, 4, 6, 7, 20

C=C1C(=O)CCCC1N < C=CCC(=O)/C(C)=C/N < C=C(C=N)C(=O)CCC < C=CC(=O)CCCC=N < C[C@@]12C(=O)[C@@H]1CC[C@@H]2N
0, 10, 14, 16, 23

CC/N=C(\N)C(=O)O < CCC(=O)/C(N)=N/O < CCN(O)C(N)=C=O
0, 34, 78

CCC(=N)SSCF < NC1(SSCF)CC1 < [NH3+]C1(SSCF)[CH-]C1
0, 14, 81

N=C/C=C/CCO ≈ N[C@@]12C[C@@H]1CCO2 < N=C=CCCCO < NC1=CC1CCO
0, 0, 9, 33

C[C@@]12S[C@@H]1CSC2=O < C=C1C(=O)SCC1S < C=C(C=S)C(=O)SC < C=CC(=O)SCC=S < C=C1[C@@H]2CS[C@@]1(O)S2 < C=C(C=O)C(S)C=S < CC(=C=O)C(S)C=S < SC1CSC2=C1CO2 < C=C=C(O)SCC=S < C=C1[SH+][CH-]CSC1=O
0, 6, 23, 25, 35, 36, 37, 57, 59, 71